Computed barriers and reaction energies (gas phase, electronic energies; products apart; ±0.09 eV)

C[CH2:1][CH2:2][O:3]/C(F)=[N:4]/C(=O)N=O → C[CH:1]=[CH2:2].O=NC(=O)[NH:4]C(F)=[O:3] (loss of propene): broken C1–H5, C2–O3; formed N4–H5; barrier 1.82 eV   energy change -0.05 eV